Calculated reactions, lowest barriers found (electronic energies, gas phase; closed-shell steps only; from a machine-learned potential)

From CC1=NO[C@](C)(F)[C@H]2CN12

| product | reaction energy (eV) | barrier (eV) | kind |
|---|---|---|---|
| CC1=NOC(C)(F)C(C)=N1 | -1.00 ± 0.03 | 2.19 ± 0.09 |  |
| CC1=NC[C@H]2N1O[C@]2(C)F | -0.31 ± 0.03 | 2.48 ± 0.09 | [1,3] shift of a group |
| CC1=NOC(C)(F)CC=N1 | -0.63 ± 0.03 | 3.97 ± 0.03 |  |